Calculated reactions (gas phase, no zero-point energy; relative to separate molecules; machine-learned potential)

# CC#C[N+](=O)[O-]
  CC([O-])=C=[N+]=O   activation energy 49.8 ± 0.5 kcal/mol  ([1,3] shift of a group)
  CC(=O)C#[N+][O-]   activation energy 49.8 ± 0.4 kcal/mol  ([1,3] shift of a group)
  C=C=C=[N+]([O-])O   activation energy 58.8 ± 0.4 kcal/mol  ([1,5] hydrogen shift)


# CCN(C)C#CC(C)(C)C
  C=C.CN=C=CC(C)(C)C   activation energy 49.8 ± 0.8 kcal/mol  (loss of ethylene)
  C=C.CNC#CC(C)(C)C   activation energy 75.9 ± 0.7 kcal/mol  (loss of ethylene)


# CS/C=C1\NC1=O
  C/[S+]=C/C([NH-])=C=O   activation energy 15.1 ± 0.5 kcal/mol  (ring opening)
  CS/C=C1N=C\1O   activation energy 71.2 ± 0.5 kcal/mol  ([1,3] hydrogen shift)


# FC1=NCNO1.O=C=C=CCl
  O=C(C#CCl)N1CNOC1F   activation energy 36.7 ± 0.8 kcal/mol  (addition)


# CNCC(N)=O.OC1NOO1
  CNC[C@](N)(O)O[C@H]1NOO1   activation energy 32.0 ± 0.8 kcal/mol  (addition)
  CNC[C@](N)(O)N1OO[C@@H]1O   activation energy 45.5 ± 0.8 kcal/mol  (addition)


# CCSC(C)(O)C(=C=S)CC
  CCC(=C=S)C(C)=O.CCS   activation energy 40.8 ± 0.8 kcal/mol
  CC/[S+]=C(/C)O.CCC#C[S-]   activation energy 45.7 ± 0.8 kcal/mol  (dissociation)
  C=C(O)C(=C=S)CC.CCS   activation energy 52.7 ± 0.8 kcal/mol
  CCS[C@]1(C)O[C@@]1(C=S)CC   activation energy 60.6 ± 2.1 kcal/mol
  CCS[C@]1(C)O[C@]1(C=S)CC   activation energy 78.5 ± 2.1 kcal/mol
  C.CCSC(=O)C(=C=S)CC   activation energy 83.7 ± 0.8 kcal/mol  (loss of methane)
  C=S.CC/C(C(C)=S)=C(/C)O   activation energy 90.0 ± 0.8 kcal/mol